[4+2] cycloaddition, calculated (gas phase, no zero-point energy; relative to separate molecules; from a machine-learned potential)

barrier, reaction energy in eV
C=CC=C.c1csc(C2CO2)c1 → C1=CC[C@]2([C@H]3CO3)SC=C[C@@H]2C1: 1.40 ± 0.04, -0.96 ± 0.04
C#CCC1CO1.c1ccncc1 → C1=CN2C=CC1C=C2CC1CO1: 2.01 ± 0.04, 0.34 ± 0.04
C#CC(O)(O)O.C=N/C(S)=C\C → CC1C=C(C(O)(O)O)CN=C1S: 1.05 ± 0.04, -3.01 ± 0.04
C=C/C=C/OC.CC(=O)OC1CO1 → CO[C@H]1C=CCO[C@]1(C)O[C@@H]1CO1: 1.95 ± 0.02, -0.19 ± 0.02
N#CC1CO1.c1ccoc1 → C1=C[C@H]2O[C@@H]1N=C2[C@H]1CO1: 1.34 ± 0.03, 0.55 ± 0.03
c1ccoc1.c1coc(C2CO2)c1 → C1=C[C@H]2[C@H]3C=C[C@H](O3)[C@@]2([C@H]2CO2)O1: 1.35 ± 0.02, 0.09 ± 0.02
C=CC(=C)OC.N#CC1CO1 → COC1=CCN=C(C2CO2)C1: 1.13 ± 0.03, -1.23 ± 0.03
C=C=C=CF.CON(C)C=O → CON(C)[C@H]1CC#C[C@@H](F)O1: 1.56 ± 0.03, 0.31 ± 0.04
C#N.Cc1ccc(C2CO2)cc1 → CC1=C[C@H]2N=C[C@@H]1C=C2[C@H]1CO1: 1.91 ± 0.04, 0.94 ± 0.04
C=CC=C.O=C(O)CC1CO1 → O[C@]1(C[C@@H]2CO2)CC=CCO1: 1.71 ± 0.02, -0.46 ± 0.02
C=CC(=C)C.C=CCC1CO1 → CC1=CCC[C@H](C[C@@H]2CO2)C1: 1.11 ± 0.02, -1.93 ± 0.02
C=CC(=C)OC.O=CC1CO1 → COC1=CC[C@H]([C@H]2CO2)OC1: 1.30 ± 0.02, -1.06 ± 0.02
C=C(C)C1CO1.c1ccncc1 → C[C@]1([C@@H]2CO2)CC2C=CN1C=C2: 1.82 ± 0.04, 0.65 ± 0.04
C=CC(=C)C.CC(=O)CC1CO1 → CC1=CC[C@](C)(C[C@@H]2CO2)OC1: 1.42 ± 0.02, -0.94 ± 0.02
C=C/C=C\OC.CC(=O)OC1CO1 → CO[C@H]1C=CCO[C@@]1(C)O[C@@H]1CO1: 1.96 ± 0.02, -0.20 ± 0.02
C#CC1=CC1F.N#CCOC#N → N#COCC1=N[C@H]2C(=C=C1)[C@H]2F: 1.57 ± 0.04, -0.72 ± 0.04
C1=CCC=C1.Nc1ccc(C2CO2)cc1 → N[C@]12C=CC([C@@H]3CO3)=C[C@H]1[C@@H]1C=C[C@H]2C1: 1.45 ± 0.05, 0.32 ± 0.05
C=COC.Fc1ccc(C2CO2)cc1 → CO[C@H]1C[C@@H]2C=C(F)[C@H]1C=C2[C@H]1CO1: 1.64 ± 0.04, 0.19 ± 0.04
C=CC(=C)C.O=C(O)C1CO1 → CC1=CC[C@](O)([C@@H]2CO2)OC1: 1.70 ± 0.02, -0.52 ± 0.02
c1c[nH]cn1.c1ccc(C2CO2)cc1 → C1=C[C@H]2C([C@H]3CO3)=C[C@@H]1[C@H]1NC=N[C@H]12: 1.92 ± 0.04, 0.76 ± 0.04